Loss of fluoromethane, calculated barrier (gas phase, no zero-point energy; closed-shell steps only)

barrier in kcal/mol
CCCCC(C)(S)CF → CCCCC(C)=S.CF: 84.6 ± 0.6
CO[C@@H](C)[C@@H](S)CF → CF.COC(C)C=S: 86.9 ± 0.6
CCC(Cl)CF → C/C=C\Cl.CF: 94.2 ± 2.0
FCCCCCl → C=CCCl.CF: 94.8 ± 0.4
NCC(Cl)CCCF → C=CC(Cl)CN.CF: 95.1 ± 0.6
FCCCCl → C=CCl.CF: 96.6 ± 2.0
CN=C(F)F → CF.N#CF: 99.7 ± 0.4
C[C@@H]1[C@H](C)[C@@]1(N)CF → CF.C[C@@H]1C(=N)[C@@H]1C: 115.5 ± 0.6